Isomers, calculated energies in kJ/mol (electronic energies, gas phase; best shapes found; ±3 kJ/mol)

C=C(C)C(=O)[Si](C)(C)C  0
CC1(C)C[Si](C)(C)C1=O  13
C=[Si](C)CC(C)(C)C=O  121